Calculated reactions (gas phase, no zero-point energy; closed-shell steps only; from a machine-learned potential)

Start: CC1N=CCCCS1

| product | barrier (kJ/mol) | kind |
|---|---|---|
| C/C=N/CCCC=S | 202 ± 2 |  |
| C/C=N/C=C\CCS | 221 ± 3 |  |
| C=CNC(C)SC=C | 278 ± 2 |  |
| C=CSCCCC=N | 293 ± 2 |  |

---

Start: CC[C@@H]1CCCC[C@H]1N

| product | barrier (kJ/mol) | kind |
|---|---|---|
| CCC1=CCCCC1.N | 326 ± 3 | loss of ammonia |
| CCCCCCCC=N | 449 ± 3 |  |
| CC[C@@H]1CC[C@H](C)[C@H]1N | 563 ± 9 |  |

---

Start: FC(F)(F)Oc1cnco1

| product | barrier (kJ/mol) | kind |
|---|---|---|
| FC(F)(F)OC1C#[N+][CH-]O1 | 342 ± 3 | [1,2] hydrogen shift |
| O=CN=C=COC(F)(F)F | 361 ± 3 |  |
| O=C=C/N=C\OC(F)(F)F | 409 ± 9 |  |

---

Start: CO[C@@H]1[C@H](N)[C@]1(N)OCO

| product | barrier (kJ/mol) | kind |
|---|---|---|
| C=O.CO[C@@H]1[C@H](N)[C@]1(N)O | 161 ± 3 | loss of formaldehyde |
| COC(CN)C(=N)OCO | 222 ± 3 |  |
| CO[C@H]1C(=N)[C@H]1N.OCO | 293 ± 3 |  |

---

Start: C=C(CC)C1CS1

| product | barrier (kJ/mol) | kind |
|---|---|---|
| CCC1=CCSC1 | 187 ± 9 | [1,3] shift of a group |
| C=C(/C=C/S)CC | 204 ± 9 |  |
| C=C(CC)CC=S | 215 ± 2 |  |
| C=[S+][CH-]C(=C)CC | 236 ± 2 | ring opening |
| CC/C(C)=C/C=S | 242 ± 9 |  |
| C=C(S)C(=C)CC | 257 ± 9 |  |

---

Start: CSC1CN=CO1

| product | barrier (kJ/mol) | kind |
|---|---|---|
| CSC/C=N\C=O | 242 ± 2 |  |
| CS/C=N\CC=O | 275 ± 2 |  |
| CS/C=C/NC=O | 290 ± 2 |  |
| [C-]#[N+]CC(O)SC | 296 ± 2 |  |
| CN(C=O)CC=S | 360 ± 2 |  |